Lowest calculated barriers found (gas phase, electronic energies; reactants and products apart; machine-learned potential, ±1 kcal/mol)

Reactions of C#[N+][O-].CS(=O)(=O)C1=CC(=O)NC1=O

| product | reaction energy (kcal/mol) | barrier (kcal/mol) | kind |
|---|---|---|---|
| CS(=O)(=O)[C@]12C=NO[C@H]1C(=O)NC2=O | -42.0 | 6.5 | [3+2] cycloaddition |
| C#N.O=C1C=C(S(=O)(=O)CO)C(=O)N1 | -45.7 | 65.0 |  |